Loss of ethylene: 6 computed examples (electronic energies, gas phase; products apart; closed-shell steps only; from a machine-learned potential, ±3 kJ/mol)

(reaction energy, barrier; kJ/mol)
CCC(C=O)C(=N)C[SiH3]>>C=C.N=C(/C=C/O)C[SiH3]  131  245
CCC/C(F)=C(/C)CC>>C=C.C=C(F)C(C)CC  115  257
C=CC(O)(CC)CF>>C=C.CCC(=O)CF  57  360
CC/C=C(/CO)SCC>>C=C.CCCC(=S)CO  87  202
C=C[C@@](O)(CC)[C@](C)(F)OC>>C/C=C(\O)C(C)(F)OC.C=C  96  273
C=NSC(N)OCC>>C=C.C=NSC(N)O  75  299